Easiest reactions found, calculated (electronic energies, gas phase; products apart; closed-shell steps only; from a machine-learned potential)

reactant: C[C@H]1[C@@H](Cl)C[C@H]1F
product: C[C@H]1C=C[C@H]1F.Cl
barrier: 63 ± 1 kcal/mol
reaction energy: +24 ± 1 kcal/mol

reactant: C[C@H]1[C@@H](Cl)C[C@H]1F
product: C[C@@H]1C=C[C@@H]1Cl.F
barrier: 65 ± 1 kcal/mol
reaction energy: +19 ± 1 kcal/mol

reactant: C[C@H]1[C@@H](Cl)C[C@H]1F
product: CC1=CCC1F.Cl
barrier: 80 ± 1 kcal/mol
reaction energy: +21 ± 1 kcal/mol

reactant: C[C@H]1[C@@H](Cl)C[C@H]1F
product: C[C@@]1(F)CC[C@@H]1Cl
barrier: 92 ± 1 kcal/mol
reaction energy: -2 ± 1 kcal/mol

reactant: CC(=O)[NH+]1CC1O
product: C=C(O)/[NH+]=C(/C)O
barrier: 43 ± 1 kcal/mol
reaction energy: -23 ± 1 kcal/mol

reactant: CC(=O)[NH+]1CC1O
product: C/C(O)=N\CC=[OH+]
barrier: 44 ± 1 kcal/mol
reaction energy: +13 ± 1 kcal/mol

reactant: CC(=O)[NH+]1CC1O
product: C=C(O)[NH+]1CC1O
barrier: 75 ± 1 kcal/mol
reaction energy: +13 ± 1 kcal/mol

reactant: CC#CC(N[SiH3])=C(N)N
product: CC=C=C(N[SiH3])C(=N)N
barrier: 43 ± 1 kcal/mol
reaction energy: -4 ± 1 kcal/mol

reactant: CC#CC(N[SiH3])=C(N)N
product: CC#C/C(N[SiH3])=C(/[NH-])[NH3+]
barrier: 55 ± 1 kcal/mol
reaction energy: +40 ± 1 kcal/mol

reactant: CC#CC(N[SiH3])=C(N)N
product: CC=C=C([N-][SiH3])C(N)=[NH2+]
barrier: 71 ± 1 kcal/mol
reaction energy: +17 ± 1 kcal/mol

reactant: CC#CC(N[SiH3])=C(N)N
product: CC1=C=C(C(N)N)N[SiH2]1
barrier: 79 ± 1 kcal/mol
reaction energy: +19 ± 1 kcal/mol

reactant: C=C/N=N\C1CC1
product: C/C=N\N=C1CC1
barrier: 41 ± 1 kcal/mol
reaction energy: -4 ± 1 kcal/mol

reactant: C=C/N=N\C1CC1
product: C=C=N/N=C/CC
barrier: 59 ± 1 kcal/mol
reaction energy: -13 ± 1 kcal/mol

reactant: C=C/N=N\C1CC1
product: C1C[C@H]2N=N[C@H]2C1
barrier: 79 ± 2 kcal/mol
reaction energy: -30 ± 1 kcal/mol